CC(=O)NCl with 5 partners: lowest computed barriers found (gas phase, no zero-point energy; relative to separate molecules; products in contact; closed-shell steps only; ±3 kJ/mol)

2-methoxybutadiene: C=CC(C)(OC)O/C(C)=N\Cl, barrier 129 kJ/mol, ΔE -21 kJ/mol
pyrrole: C/C(=N/Cl)OC1CC=CN1, barrier 148 kJ/mol, ΔE 52 kJ/mol
1-methoxybutadiene: CO[C@@H]1C=CCO[C@@]1(C)NCl, barrier 158 kJ/mol, ΔE -32 kJ/mol
furan: C/C(=N/Cl)OC1C=COC1, barrier 175 kJ/mol, ΔE 41 kJ/mol
methyl hydroperoxide: CC(=O)[NH+]=O.CO.[Cl-], barrier 204 kJ/mol, ΔE -71 kJ/mol